Calculated barriers (gas phase, no zero-point energy; relative to separate molecules; closed-shell steps only)

Reactions of N[C@@H]1CNN[C@@H](N)O1
- N=CNNCC(N)O: barrier 48 ± 1 kcal/mol
- N=CCNNC(N)O: barrier 60 ± 1 kcal/mol

* * *

Reactions of C=C/C=C1/CC(S)=C1N
- C=C/C=C1/CC([S-])C1=[NH2+]: barrier 37 ± 1 kcal/mol  ([1,2] hydrogen shift)
- C=CC=C=C(N)C(=C)S: barrier 39 ± 1 kcal/mol  (ring opening)
- NC1=C2C=CCC1(S)C2: barrier 60 ± 1 kcal/mol  (ring closure (ring of 6))
- C=CCC1=CC(S)=C1N: barrier 86 ± 1 kcal/mol  ([1,3] hydrogen shift)

* * *

Reactions of N=C1C(N)=CCCC1Br
- [NH-]C1=CCCC(Br)C1=[NH2+]: barrier 34 ± 1 kcal/mol  ([1,4] hydrogen shift)
- N=C1CCCC(Br)C1=N: barrier 72 ± 1 kcal/mol  ([1,3] hydrogen shift)
- NC1=C(N)C(Br)CC=C1: barrier 76 ± 1 kcal/mol  ([1,5] hydrogen shift)
- N=C=CCCC(Br)[C]N: barrier 78 ± 1 kcal/mol
- N=C1C=CC[C@@H](Br)[C@H]1N: barrier 84 ± 2 kcal/mol

* * *

Reactions of CCC(O)S.[SiH3]CCCS
- CCC(O)(S)[SiH2]CCCS.[H][H]: barrier 79 ± 1 kcal/mol
- OC(S)CC[SiH2]CCCS.[H][H]: barrier 80 ± 1 kcal/mol
- CCCS.OC(S)CC[SiH3]: barrier 90 ± 1 kcal/mol

* * *

Reactions of C=NC1=C(C)CC(Cl)N(C)C1
- C=C1CC(Cl)N(C)C/C1=N/C: barrier 38 ± 1 kcal/mol  ([1,5] hydrogen shift)
- C=N[C@@]1(Cl)CN(C)C=C[C@@H]1C: barrier 65 ± 1 kcal/mol

* * *

Reactions of CC(=N)C(C)C.ClC1NOCS1
- C=O.CC(=[NH2+])C(C)C.N=C([S-])Cl: barrier 31 ± 1 kcal/mol  (loss of formaldehyde)

* * *

Reactions of CC(C)/C=C/[N+](C)(C)[C-](F)F
- CC(C)/C=C1\[C-](F)[N+]1(C)C.F: barrier 63 ± 1 kcal/mol  (loss of hydrogen fluoride)

* * *

Reactions of C=C(C(C)=S)C(S)CN
- C/C([S-])=C1/C[NH2+]CC1S: barrier 28 ± 1 kcal/mol  (ring closure (ring of 5))
- C=N.CC(=S)/C(C)=C/S: barrier 51 ± 1 kcal/mol
- C=C(S)C(=C)C(C)=S.N: barrier 62 ± 1 kcal/mol  (loss of ammonia)

* * *

Reactions of N[C@@H](Br)[C@@H]1CC1=O
- Br.N/C=C/C=C=O: barrier 19 ± 1 kcal/mol  (loss of hydrogen bromide)
- Br.N=CC1CC1=O: barrier 29 ± 1 kcal/mol  (loss of hydrogen bromide)

* * *

Reactions of C/C(O)=C(/P)Br.N/C=C(\F)P1NO1
- CC(=O)[C@@](P)(Br)[C@@H](N)[C@H](F)P1NO1: barrier 24 ± 1 kcal/mol  (addition)
- C[C@@](O)(C(=P)Br)[C@](F)(CN)P1NO1: barrier 40 ± 1 kcal/mol  (addition)
- CC(=O)[C@@](P)(Br)[C@](F)(CN)P1NO1: barrier 42 ± 1 kcal/mol  (addition)

* * *

Reactions of C[C@@]1(S)/C(=C\CO)[C@@H]1Cl
- CC(=S)/C(=C/Cl)CCO: barrier 37 ± 2 kcal/mol
- CC(=S)C=C=CCO.Cl: barrier 45 ± 1 kcal/mol  (loss of hydrogen chloride)
- C[C@H]1S[C@@H](CO)/C1=C\Cl: barrier 60 ± 1 kcal/mol

* * *

Reactions of C[C@@H]1C=C[C@H](CN)CO1
- C/C=C/CC(C=O)CN: barrier 70 ± 1 kcal/mol
- C=N.CC1C=CCCO1: barrier 105 ± 1 kcal/mol